[3,3] sigmatropic shift, calculated barrier and reaction energy (electronic energies, gas phase; machine-learned potential, ±0.6 kcal/mol)

barrier, reaction energy in kcal/mol
- C=CCC(O)(OC)C(=C)C → C=CCC/C(C)=C(\O)OC: 36.7, 3.3
- C=CCC/C=C(\C)N → C=CCC(C)(N)C=C: 39.1, 4.1
- C=CNC(=C)N=C → C=C=NCCC=N: 36.9, 3.3
- C=CC(C)(C#N)N=C=S → C/C(C#N)=C/CSC#N: 23.4, -4.6
- CC1=C(O)COC=C=N1 → C=C(O)C1(C)N=C1C=O: 29.1, -11.5
- C=C(O)C(C)(C)NC(=N)F → CC(C)=C(O)CNC(=N)F: 48.7, 3.4
- C=NC(CC)OC(=C)Cl → CC/C=N\CCC(=O)Cl: 28.4, -23.9
- C/C(=C\CCN=O)C(C)O → C=C[C@](C)(ON=C)[C@@H](C)O: 32.6, -3.8
- C=CC(C)(C#N)N=C=S → C=CC(C)=C=NSC#N: 37.4, 33.5
- N#COC1(C#N)C=CC1=C=O → N#CC1=CC(N=C=O)C1=C=O: 21.6, -32.6